Computed reactant, transition state and product (gas phase, no zero-point energy; ±0.5 kcal/mol)

C[C@@H]1C(=S)[C@H]1Br → C/C=C1\SC1Br ([1,3] shift of a group)

Start (Å)
C -0.771 -1.095 -0.603
C -0.386 0.038 0.313
C 0.269 1.246 -0.212
S 0.179 2.612 -1.030
C 1.091 0.323 0.576
Br 1.675 0.861 2.310
H -0.048 -1.199 -1.410
H -0.816 -2.033 -0.053
H -1.747 -0.905 -1.049
H -1.044 0.218 1.157
H 1.828 -0.286 0.071

Saddle point (Å), 22 kcal/mol above the start
C -1.203 -0.911 -0.701
C -0.424 -0.122 0.282
C 0.449 0.919 -0.101
S 0.534 1.760 -1.517
C 1.561 0.594 0.731
Br 1.581 0.722 2.595
H -0.790 -0.790 -1.701
H -1.258 -1.960 -0.418
H -2.225 -0.519 -0.724
H -0.530 -0.341 1.336
H 2.534 0.425 0.290

Product (Å), -11 kcal/mol from the start
C -1.483 -0.883 -0.713
C -0.342 -0.642 0.220
C 0.569 0.303 0.044
S 1.050 1.625 -0.988
C 1.733 0.965 0.572
Br 1.581 1.999 2.179
H -1.448 -0.191 -1.552
H -1.462 -1.900 -1.102
H -2.435 -0.751 -0.199
H -0.247 -1.262 1.103
H 2.713 0.515 0.506

Bond lengths, start to saddle to product (Å; atoms in order): C2–C5 1.53, 2.16, 2.65; S4–C5 2.94, 2.73, 1.83